Lowest calculated barriers found (electronic energies, gas phase; reactants and products apart; closed-shell steps only)

reactant: Cn1c(=S)[pH][o+]([B-]2(C)COC2=S)on1O
product: CB(COC#[S+])OPC(=S)N(C)N([O-])O
barrier: 9 ± 1 kcal/mol
reaction energy: -44 ± 2 kcal/mol

reactant: COc1ccc(CN)cc1
product: CO[C@@H]1C=C[C@@]2(C=C1)CN2
barrier: 98 ± 1 kcal/mol
reaction energy: +47 ± 1 kcal/mol

reactant: COc1ccc(CN)cc1
product: COC1=CC=C2CNC2C1
barrier: 108 ± 1 kcal/mol
reaction energy: +47 ± 1 kcal/mol

reactant: C=CO.NCS
product: CC=O.[NH3+]C[S-]
barrier: 16 ± 1 kcal/mol
reaction energy: +15 ± 1 kcal/mol

reactant: C=CO.NCS
product: CC(O)SCN
barrier: 45 ± 1 kcal/mol
reaction energy: -22 ± 1 kcal/mol

reactant: C=CO.NCS
product: NCSCCO
barrier: 55 ± 2 kcal/mol
reaction energy: -20 ± 1 kcal/mol

reactant: C=C1S[Si@H]2C[C@@]2(N)C1=O
product: CC(=C=O)S[SiH]1C=C1N
barrier: 64 ± 1 kcal/mol
reaction energy: +18 ± 1 kcal/mol

reactant: C=C/C(O)=C/O.COCCS
product: C/C=C(/O)[C@H](O)[C@@H](CS)OC
barrier: 51 ± 2 kcal/mol
reaction energy: -22 ± 1 kcal/mol

reactant: COC(=S)C1(C)ON1O
product: CO/C(S)=C(\C)ON=O
barrier: 22 ± 1 kcal/mol
reaction energy: -4 ± 1 kcal/mol

reactant: COC(=S)C1(C)ON1O
product: COC(=S)C(C)(O)N=O
barrier: 31 ± 2 kcal/mol
reaction energy: -31 ± 1 kcal/mol

reactant: COC(=S)C1(C)ON1O
product: COC(=S)N(O)C(C)=O
barrier: 37 ± 2 kcal/mol
reaction energy: -54 ± 1 kcal/mol

reactant: COC(=S)C1(C)ON1O
product: CO[C@]1(S)ON2O[C@@]21C
barrier: 45 ± 1 kcal/mol
reaction energy: +14 ± 1 kcal/mol

reactant: COC(=S)C1(C)ON1O
product: C=C(C(=S)OC)N(O)O
barrier: 72 ± 1 kcal/mol
reaction energy: +1 ± 1 kcal/mol

reactant: N#CCCN.c1cc[nH]c1
product: NCCC1=N[C@H]2C=C[C@@H]1N2
barrier: 40 ± 1 kcal/mol
reaction energy: +24 ± 1 kcal/mol

reactant: N#CCCN.c1cc[nH]c1
product: N=C(CCN)C1C=CN=C1
barrier: 48 ± 1 kcal/mol
reaction energy: +13 ± 1 kcal/mol

reactant: N#CCCN.c1cc[nH]c1
product: N=C(CCN)n1cccc1
barrier: 62 ± 1 kcal/mol
reaction energy: -8 ± 1 kcal/mol

reactant: N#CCCN.c1cc[nH]c1
product: N#CC[C@H](N)[C@@H]1C=CCN1
barrier: 68 ± 1 kcal/mol
reaction energy: +1 ± 1 kcal/mol

reactant: N#CCCN.c1cc[nH]c1
product: NCC/C=N/C1C=CN=C1
barrier: 68 ± 1 kcal/mol
reaction energy: +22 ± 1 kcal/mol

reactant: N#CCCN.c1cc[nH]c1
product: N#CCCNC1CC=CN1
barrier: 68 ± 1 kcal/mol
reaction energy: +4 ± 1 kcal/mol

reactant: C#CC/C=C/C=O.P
product: C#CCC(P)/C=C\O
barrier: 35 ± 1 kcal/mol
reaction energy: -14 ± 1 kcal/mol

reactant: C#CC/C=C/C=O.P
product: C#CCC/C=C\OP
barrier: 41 ± 1 kcal/mol
reaction energy: -18 ± 1 kcal/mol

reactant: C#CC/C=C/C=O.P
product: C#CC/C=C/C(O)P
barrier: 45 ± 1 kcal/mol
reaction energy: -10 ± 1 kcal/mol

reactant: C#CC/C=C/C=O.P
product: C=C(P)C/C=C/C=O
barrier: 48 ± 1 kcal/mol
reaction energy: -38 ± 1 kcal/mol

reactant: N#CCCN.O=CO
product: N=C(CCN)OC=O
barrier: 23 ± 1 kcal/mol
reaction energy: +1 ± 1 kcal/mol

reactant: N#CCCN.O=CO
product: N#CCCNC(O)O
barrier: 36 ± 1 kcal/mol
reaction energy: -1 ± 1 kcal/mol

reactant: N#CCCN.O=CO
product: NCC=C=NC(O)O
barrier: 44 ± 1 kcal/mol
reaction energy: +28 ± 1 kcal/mol

reactant: C/C=C/C=O.N
product: CC(N)/C=C\O
barrier: 19 ± 1 kcal/mol
reaction energy: -8 ± 1 kcal/mol

reactant: C/C=C/C=O.N
product: C/C=C/C(N)O
barrier: 35 ± 1 kcal/mol
reaction energy: -6 ± 1 kcal/mol

reactant: C/C=C/C=O.N
product: CC(N)CC=O
barrier: 45 ± 1 kcal/mol
reaction energy: -12 ± 1 kcal/mol

reactant: C/C=C/C=O.N
product: CCC(N)C=O
barrier: 71 ± 1 kcal/mol
reaction energy: -11 ± 1 kcal/mol

reactant: C=CC(=C)OC.O=C/C=C/CCl
product: COC1=CC[C@H](C=O)[C@@H](CCl)C1
barrier: 21 ± 1 kcal/mol
reaction energy: -42 ± 1 kcal/mol

reactant: C=CC(=C)OC.O=C/C=C/CCl
product: C=C(OC)[C@H]1COC=C[C@@H]1CCl
barrier: 28 ± 1 kcal/mol
reaction energy: -26 ± 1 kcal/mol

reactant: C=CC(=C)OC.O=C/C=C/CCl
product: C=C(OC)[C@H](C)[C@H](C=O)/C=C/Cl
barrier: 36 ± 1 kcal/mol
reaction energy: -20 ± 1 kcal/mol

reactant: C=CC(=C)OC.O=C/C=C/CCl
product: C=C(OC)C(=C)C(/C=C\O)CCl
barrier: 43 ± 1 kcal/mol
reaction energy: -15 ± 1 kcal/mol

reactant: CC1(Br)C=C1F.SC1=C2C=C[C]N2S1
product: C[C@]1(Br)[C@H]2[C@@H]3[C]N4S[C@@](S)(C4=C3)[C@]21F
barrier: 24 ± 1 kcal/mol
reaction energy: -9 ± 1 kcal/mol